Calculated relative energies of isomers, kcal/mol (electronic energies, gas phase; best shapes found)

isomer,energy
C=C(N)C(C)(F)Cl,0.0
CC(F)C(=N)CCl,0.6 ± 0.5
C/C(F)=C(\N)CCl,3.7 ± 0.5
C[C@@]1(F)N[C@H]1CCl,14.0 ± 0.5

---

isomer,energy
CO/C=C1/CC=CC1C,0.0
C=C1CC(C)/C1=C\OC,19.9 ± 0.4
C=CCC(C)=C=COC,29.0 ± 0.4
C=CC/C(C)=C/[CH-][O+]=C,57.8 ± 2.0

---

isomer,energy
C/C=C/CCC(Cl)P(C)C,0.0
C=CCCCC(Cl)P(C)C,3.0 ± 0.7
CP(C)C(Cl)CCC1CC1,8.0 ± 0.7

---

isomer,energy
COC(=O)NCSS,0.0
COC(=O)SSCN,7.0 ± 0.6
COC1(O)NCSS1,20.9 ± 0.6

---

isomer,energy
C=C(F)CC([O-])O,0.0
C=C(F)[CH-]C(O)O,13.1 ± 0.5
OC1C[C-](F)CO1,24.8 ± 0.5
C=C(F)C[C-](O)O,41.6 ± 0.5

---

isomer,energy
C=C([O-])CCOC,0.0
C=C(CC[O-])OC,20.2 ± 0.3
C=C([CH-]CO)OC,26.7 ± 0.3
CO[C-]1CCOC1,43.6 ± 0.3